Partners for N#Cc1ccc(C=O)cc1: lowest computed barriers found (gas phase, electronic energies; relative to separate molecules; ±4 kJ/mol)

| partner | products | barrier (kJ/mol) | reaction energy (kJ/mol) |
|---|---|---|---|
| hydrogen bromide | N#Cc1ccc(C(O)Br)cc1 | 69 | -40 |
| cyclopentadiene | N#CC1=C[C@@H]2[C@H]3C=C[C@H](C3)[C@]2(C=O)C=C1 | 108 | +24 |
| ethanol | CCOC(O)c1ccc(C#N)cc1 | 137 | -52 |
| hydroxyborane | N#Cc1ccc(COBO)cc1 | 52 | -218 |
| silane | N#Cc1ccc(CO[SiH3])cc1 | 153 | -162 |
| imidazole | N#CC1=C[C@@H]2C(C=O)=C[C@H]1[C@@H]1N=CN[C@@H]12 | 176 | +58 |
| hydrogen fluoride | N#Cc1ccc(C(O)F)cc1 | 147 | -31 |
| phosphaethene | N#CC1=C[C@@H]2CP[C@H]1C=C2C=O | 74 | -49 |
| ozone | N#CC1=C[C@@H]2OOO[C@]2(C=O)C=C1 | 64 | -69 |
| methylborane | CB[C@@H]1C=C(C#N)C=C[C@H]1C=O | 81 | +18 |
| nitrone | CN1C[C@@H]2C(C=O)=CC=C(C#N)[C@@H]2O1 | 81 | -7 |